Computed reactions, easiest found (electronic energies, gas phase; products apart; closed-shell steps only; machine-learned potential)

# C[C@]1(Cl)O[C@H](CO)C1=O
* C=C1OC(CO)C1=O.Cl, Ea = 43.4 ± 0.6 kcal/mol; ΔE = 18.7 ± 0.6 kcal/mol  (loss of hydrogen chloride)
* CC(=O)[C@](O)(Cl)[C@@H]1CO1, Ea = 43.6 ± 0.6 kcal/mol; ΔE = 1.1 ± 0.6 kcal/mol
* CC(=O)[C@@]1(Cl)O[C@H]1CO, Ea = 50.6 ± 0.7 kcal/mol; ΔE = 4.6 ± 0.6 kcal/mol
* CC(O)(Cl)C(=O)/C=C/O, Ea = 61.5 ± 0.7 kcal/mol; ΔE = -17.4 ± 0.6 kcal/mol
* C=C(Cl)C(=O)C(O)CO, Ea = 67.7 ± 0.6 kcal/mol; ΔE = -5.0 ± 0.6 kcal/mol
* CC1(Cl)OC(CO)=C1O, Ea = 82.8 ± 0.6 kcal/mol; ΔE = 19.2 ± 0.6 kcal/mol
* CC1(Cl)[C]O1.O=CCO, Ea = 85.5 ± 0.7 kcal/mol; ΔE = 69.7 ± 0.6 kcal/mol

---

# C=NCNC(=S)CO
* C=NCSC(=N)CO, Ea = 37.6 ± 0.6 kcal/mol; ΔE = 8.3 ± 0.6 kcal/mol  ([3,3] sigmatropic shift)
* C=NC/N=C(/S)CO, Ea = 41.4 ± 0.6 kcal/mol; ΔE = 14.7 ± 0.6 kcal/mol  ([1,3] hydrogen shift)
* O/C=C1/NCNCS1, Ea = 46.4 ± 0.6 kcal/mol; ΔE = 1.4 ± 0.6 kcal/mol
* C=NCNC1(S)CO1, Ea = 52.9 ± 0.6 kcal/mol; ΔE = 31.4 ± 0.6 kcal/mol
* S=C1COCNCN1, Ea = 58.3 ± 0.6 kcal/mol; ΔE = -7.8 ± 0.6 kcal/mol

---

# CC1(C)CCOC2=C1C2
* C=C1[C]OCCC1(C)C, Ea = 16.8 ± 0.4 kcal/mol; ΔE = -1.9 ± 0.4 kcal/mol  (ring opening)
* C=C.CC(C)=C1CC1=O, Ea = 38.9 ± 0.4 kcal/mol; ΔE = 6.9 ± 0.4 kcal/mol  (retro-[4+2] cycloaddition)
* CC(C)(CCO)C1=C=C1, Ea = 90.9 ± 0.4 kcal/mol; ΔE = 19.6 ± 0.4 kcal/mol

---

# C=C1C(C)(C)NC1(C)F
* C=C1C(C)=NC1(C)C.F, Ea = 37.9 ± 0.6 kcal/mol; ΔE = 10.2 ± 0.6 kcal/mol  (loss of hydrogen fluoride)
* C=C1NC(C)(C)C1=C.F, Ea = 39.0 ± 0.7 kcal/mol; ΔE = 16.8 ± 0.6 kcal/mol  (loss of hydrogen fluoride)
* C=C(C)C(=C)C(C)(N)F, Ea = 68.9 ± 0.6 kcal/mol; ΔE = -8.4 ± 0.6 kcal/mol
* C=C(F)C(=C)C(C)(C)N, Ea = 71.9 ± 0.7 kcal/mol; ΔE = 1.3 ± 0.6 kcal/mol
* C=C=C(C)C.CC(=N)F, Ea = 82.7 ± 0.6 kcal/mol; ΔE = 19.7 ± 0.7 kcal/mol  (retro-[2+2] cycloaddition)
* CC1(C)N2[C@](C)(F)[C@@]21C, Ea = 84.4 ± 0.6 kcal/mol; ΔE = 17.5 ± 0.6 kcal/mol
* C.C=C1C(C)=NC1(C)F, Ea = 103.6 ± 0.6 kcal/mol; ΔE = 15.9 ± 0.6 kcal/mol  (loss of methane)

---

# CCC#CC(CN)C(C)C
* C=C(C#CCC)C(C)C.N, Ea = 65.7 ± 0.7 kcal/mol; ΔE = 10.9 ± 0.7 kcal/mol  (loss of ammonia)
* CC/C=C1/[C@H](N)[C@H]1C(C)C, Ea = 72.9 ± 2.1 kcal/mol; ΔE = 6.3 ± 0.7 kcal/mol
* CCC1=CC(C(C)C)CN1, Ea = 81.6 ± 0.8 kcal/mol; ΔE = -26.6 ± 0.7 kcal/mol
* C=N.CCC#CCC(C)C, Ea = 100.8 ± 0.7 kcal/mol; ΔE = 22.0 ± 0.7 kcal/mol
* CC/C=C1\C(CN)C1(C)C, Ea = 104.0 ± 0.7 kcal/mol; ΔE = 5.1 ± 0.7 kcal/mol

---

# CC=C=C[SiH](S)CC
* C/C=C/[C@H]1S[Si@@H]1CC, Ea = 41.4 ± 2.1 kcal/mol; ΔE = -3.5 ± 0.6 kcal/mol
* C=C=CC.CC[SiH]=S, Ea = 46.3 ± 0.6 kcal/mol; ΔE = 30.1 ± 0.6 kcal/mol
* CCC1=C[Si]1(S)CC, Ea = 50.5 ± 0.6 kcal/mol; ΔE = 2.0 ± 0.6 kcal/mol
* CC.CC=C=C[SiH]=S, Ea = 53.2 ± 0.6 kcal/mol; ΔE = 21.4 ± 0.6 kcal/mol  (loss of ethane)
* C/C=C\[C@H]1S[Si@@H]1CC, Ea = 61.2 ± 0.6 kcal/mol; ΔE = -2.6 ± 0.6 kcal/mol
* C#CC=C.CC[SiH2]S, Ea = 79.2 ± 0.6 kcal/mol; ΔE = 37.5 ± 0.6 kcal/mol
* C#C[SiH](CC)SCC, Ea = 83.2 ± 0.6 kcal/mol; ΔE = 2.4 ± 0.6 kcal/mol